Isomers by computed energy, kcal/mol (gas phase, electronic energies; best shapes found; machine-learned potential)

isomer,energy
CC1C/C(=N\S)CCO1,0.0
CC1CC(NS)=CCO1,6.7 ± 0.6
C/C=C/C(=C\CO)NS,20.3 ± 0.6

isomer,energy
C=CC1CCC=C(C)C1,0.0
C=C[C@H]1CC[C@@H]1C(=C)C,24.3 ± 0.4
C=C=CCCC=C(C)C,32.5 ± 0.4

isomer,energy
C=C/C(N)=P/C(O)CNC=O,0.0
N=C1CCO[C@@H]2NC[C@H](O)P12,3.9 ± 0.8
C=C/C(N)=P/C(O)C/N=C\O,16.3 ± 0.8
C=CC(=N)P1[C@@H](O)CN[C@H]1O,17.9 ± 0.8
C=CC(=N)P(C=O)C(O)NC,25.8 ± 0.8

isomer,energy
O=C(F)C1C=CNC1,0.0
C=C=C(CN)C(=O)F,24.3 ± 0.6
C#C/C(CN)=C(\O)F,44.9 ± 0.6
C#C/C(C[NH3+])=C(\[O-])F,56.6 ± 0.6